Isomers, calculated energies in eV (gas phase, no zero-point energy; best shapes found; machine-learned potential)

N/C(=C/C=O)CO  0.00
N=C(/C=C\O)CO  0.32 ± 0.02
NC(=C=CO)CO  1.31 ± 0.02
[NH2+]=C(/C=C/O)C[O-]  2.41 ± 0.02
[NH3+]C(=C=C[O-])CO  2.62 ± 0.02

C/C(C=O)=C(/C)C(C)Cl  0.00
C=C(/C(C)=C/O)C(C)Cl  0.47 ± 0.03
CC1=C([C@H](C)Cl)C[C@H]1O  0.69 ± 0.03
C[C@H](Cl)[C@@H]1C[C@H]2O[C@]21C  1.15 ± 0.03

CC(=O)n1[nH]cc(S)c1=O  0.00
CC(=O)/N=C(\O)C(=S)C=N  0.45 ± 0.03
CC(=O)N1NCC(=S)C1=O  0.69 ± 0.03
CC1=NNC(C(S)=C=O)O1  1.54 ± 0.03
CC([O-])[N+]1=NC=C(S)C1=O  2.97 ± 0.09

NCOC1=NN=CC1  0.00
NCOC1=CCN=N1  0.53 ± 0.02
NCOC1C=CN=N1  0.83 ± 0.02
NCOC1=NN[C]C1  1.47 ± 0.02

CB1CC(C)(Br)C=C1CO  0.00
CB/C(CO)=C1\CC1(C)Br  2.03 ± 0.03
CBCC(C)(Br)C#CCO  2.04 ± 0.03

CC1(C)NS/C(=N\S)C1(C)C  0.00
CC1CNS/C(=N\S)C1(C)C  0.25 ± 0.03
C=C(C)C(C)(C)/C(=N/S)SN  0.92 ± 0.03